Calculated reactions, lowest barriers found (gas phase, electronic energies; reactants and products apart; closed-shell steps only; ±0.03 eV)

C=C(S)C(C=O)S/C(N)=N/C

| product | barrier (eV) | reaction energy (eV) | kind |
|---|---|---|---|
| C=C(S)/C(=C/[O-])SC(=[NH2+])NC | 0.73 | 0.32 | [1,4] hydrogen shift |

---

O=C(O)CC1=NOCC1

| product | barrier (eV) | reaction energy (eV) | kind |
|---|---|---|---|
| C=C1CCON1.O=C=O | 1.37 | 0.52 | loss of carbon dioxide |
| O=C(O)/C=C1/CCON1 | 2.85 | 0.36 | [1,3] hydrogen shift |
| O=C(O)/C=C1\CCON1 | 2.88 | 0.44 | [1,3] hydrogen shift |
| C/C=C(/CC(=O)O)N=O | 3.45 | 0.98 |  |
| C=CC(CC(=O)O)N=O | 3.70 | 1.29 |  |
| O=C(O)C[C@]12C[C@H]1ON2 | 4.30 | 2.09 |  |

---

C#COCCS.CCC1=C(S)C1

| product | barrier (eV) | reaction energy (eV) | kind |
|---|---|---|---|
| C=C(OCCS)C1(CC)CC1=S | 1.02 | -2.86 | addition |
| CCC1(/C=C/OCCS)CC1=S | 1.19 | -2.68 | addition |

---

C#CCC1=NOCC1

| product | barrier (eV) | reaction energy (eV) | kind |
|---|---|---|---|
| C#CCC1=CC[OH+][N-]1 | 3.14 | 2.54 | hydrogen shift |
| C#CC/C(=C/C)N=O | 3.45 | 0.92 |  |
| C#CCC(C=C)N=O | 3.66 | 1.26 |  |